Easiest reactions found, calculated (electronic energies, gas phase; reactants and products apart; closed-shell steps only; machine-learned potential)

Start: C=NC#COC(C)O
→ C=NC=C=O.CC=O: activation energy 23 ± 1 kcal/mol, ΔE -18 ± 1 kcal/mol
→ C=CO.C=NC=C=O: activation energy 33 ± 1 kcal/mol, ΔE -9 ± 1 kcal/mol
→ C=NC#CO.CC=O: activation energy 44 ± 1 kcal/mol, ΔE +15 ± 1 kcal/mol
→ C=NC(=C=O)C(C)O: activation energy 49 ± 2 kcal/mol, ΔE -33 ± 1 kcal/mol

* * *

Start: BrC1=C=CC=CO1
→ O=C/C=C\C#CBr: activation energy 15 ± 1 kcal/mol, ΔE -15 ± 1 kcal/mol
→ BrC1C=CC#CO1: activation energy 57 ± 1 kcal/mol, ΔE +34 ± 1 kcal/mol
→ BrC1=C2C=CC2O1: activation energy 62 ± 1 kcal/mol, ΔE +30 ± 1 kcal/mol

* * *

Start: C=CC1(C)C=CSNO1
→ C/C=C(C)\C=C/SN=O: activation energy 30 ± 1 kcal/mol, ΔE +1 ± 1 kcal/mol
→ C=C/C(C)=C\C=S.N=O: activation energy 34 ± 1 kcal/mol, ΔE +28 ± 1 kcal/mol
→ C[C@@]12ONC[C@@H]1[C@@H]2C=S: activation energy 59 ± 2 kcal/mol, ΔE +4 ± 1 kcal/mol
→ C[C@@]12ONS[C@H]3C[C@@H]1[C@H]32: activation energy 64 ± 1 kcal/mol, ΔE +16 ± 1 kcal/mol
→ C[C@@H]1N2O[C@]1(C)C=CS2: activation energy 75 ± 1 kcal/mol, ΔE +2 ± 1 kcal/mol

* * *

Start: CO[C@@H]1CC[C@@H]1C#N
→ C=CC#N.C=COC: activation energy 55 ± 2 kcal/mol, ΔE +20 ± 1 kcal/mol

* * *

Start: NBC(O)O.O=C1NON1Br
→ NB[C@@H](O)O[C@]1(O)NON1Br: activation energy 33 ± 1 kcal/mol, ΔE -7 ± 1 kcal/mol
→ O=C(NBC(O)O)NONBr: activation energy 50 ± 1 kcal/mol, ΔE -25 ± 1 kcal/mol

* * *

Start: CC[C@@]1(Cl)CN(N)C[C@@H]1S
→ C/C=C1/CN(N)CC1S.Cl: activation energy 56 ± 1 kcal/mol, ΔE +18 ± 1 kcal/mol
→ CC[C@](C)(Cl)[C@@H](S)CN=N: activation energy 77 ± 2 kcal/mol, ΔE +7 ± 1 kcal/mol
→ CCC(Cl)(C=S)CN(C)N: activation energy 83 ± 1 kcal/mol, ΔE +19 ± 1 kcal/mol

* * *

Start: CC/C=C/OCl.S=C1CSNO1
→ CC[C@@H](C=O)[C@@]1(SCl)CSNO1: activation energy 25 ± 2 kcal/mol, ΔE -63 ± 1 kcal/mol
→ C/C=C\[C@@H](OCl)S[C@@H]1CSNO1: activation energy 30 ± 1 kcal/mol, ΔE -13 ± 1 kcal/mol
→ C/C=C/[C@@H](OCl)S[C@H]1CSNO1: activation energy 31 ± 1 kcal/mol, ΔE -12 ± 1 kcal/mol

* * *

Start: C=C=C(Cl)N=C.ClC1=CNOC1
→ C=C[C@@](Cl)(N=C)[C@]1(Cl)C=NOC1: activation energy 18 ± 1 kcal/mol, ΔE -54 ± 1 kcal/mol
→ C=C=C(Cl)N(C)C1(Cl)C=NOC1: activation energy 25 ± 1 kcal/mol, ΔE -32 ± 1 kcal/mol
→ C=C[C@@](Cl)(N=C)[C@H]1NOC=C1Cl: activation energy 30 ± 2 kcal/mol, ΔE -40 ± 1 kcal/mol

* * *

Start: CP(C)C1CCC1
→ CP1(C)=CCCC1: activation energy 65 ± 2 kcal/mol, ΔE +10 ± 1 kcal/mol
→ C=C.C=CP(C)C: activation energy 67 ± 2 kcal/mol, ΔE +22 ± 1 kcal/mol
→ C=C(CC)P(C)C: activation energy 76 ± 2 kcal/mol, ΔE -5 ± 1 kcal/mol
→ CC1CCCP1C: activation energy 106 ± 2 kcal/mol, ΔE -21 ± 1 kcal/mol
→ C.CP1[C@H]2C[C@@H]1C2: activation energy 117 ± 1 kcal/mol, ΔE +35 ± 1 kcal/mol

* * *

Start: CC/N=C1/NS1.NC1NOC1=O
→ CC/N=C1\SN1C(=O)C(N)NO: activation energy 34 ± 1 kcal/mol, ΔE -16 ± 1 kcal/mol

* * *

Start: Cc1ccc([C@@H]2CC[C@@H]2OC(F)(F)F)cc1
→ CC12C=CC(=CC(OC(F)(F)F)CC1)C=C2: activation energy 83 ± 2 kcal/mol, ΔE +43 ± 1 kcal/mol

* * *

Start: C#C[C@@H]1CC[C@H]1C(=C)C
→ C#C.C=C(C)C1C=CC1: activation energy 116 ± 1 kcal/mol, ΔE +34 ± 1 kcal/mol